Calculated barriers (gas phase, electronic energies; closed-shell steps only; from a machine-learned potential, ±0.6 kcal/mol)

reactant: CCC(C=O)C(=O)N=N
product: CCC([C]O)C=O.N#N
barrier: 27.0 kcal/mol

reactant: CCC(C=O)C(=O)N=N
product: CCC1C(=O)[NH2+]N=C1[O-]
barrier: 48.2 kcal/mol

reactant: CCC(C=O)C(=O)N=N
product: C/C=C\C=O.NN=C=O
barrier: 49.7 kcal/mol

reactant: CCC(C=O)C(=O)N=N
product: CC[C@H]1C(=O)N=N[C@H]1O
barrier: 60.8 kcal/mol

reactant: CCC(C=O)C(=O)N=N
product: CC/C(=C/O)C(=O)N=N
barrier: 61.1 kcal/mol

reactant: CCC(C=O)C(=O)N=N
product: CCC=C=O.N=NC=O
barrier: 62.2 kcal/mol


reactant: CCC1(N)CC=C1C=O
product: C=C/C(C=O)=C(/N)CC
barrier: 25.2 kcal/mol

reactant: CCC1(N)CC=C1C=O
product: C=C/C(C=O)=C(\N)CC
barrier: 37.3 kcal/mol

reactant: CCC1(N)CC=C1C=O
product: C/C=C(/C=O)C(=N)CC
barrier: 86.5 kcal/mol


reactant: ClPCc1cccs1
product: ClP1CC12C=CCS2
barrier: 55.1 kcal/mol

reactant: ClPCc1cccs1
product: Cl.P=Cc1cccs1
barrier: 61.3 kcal/mol

reactant: ClPCc1cccs1
product: S/C=C\C=C=CPCl
barrier: 95.7 kcal/mol